Calculated barriers (gas phase, no zero-point energy; relative to the pair in contact; from a machine-learned potential)

# CC(=O)/C=C/c1ccccc1.[F-]
→ C=C([O-])/C=C/c1ccccc1.F: barrier 9.3 ± 0.8 kcal/mol
# CC(=O)/C=C/CCl.[F-]
→ C=C=CC(C)=O.F.[Cl-]: barrier 8.5 ± 0.6 kcal/mol
→ C=C([O-])/C=C/CCl.F: barrier 9.2 ± 0.6 kcal/mol
→ CC(=O)/C=C/CF.[Cl-]: barrier 10.1 ± 0.6 kcal/mol
→ CC([O-])(F)/C=C/CCl: barrier 14.9 ± 0.6 kcal/mol
# C#CC/C=C/C(C)=O.[F-]
→ C#C/C=C/C=C(/C)[O-].F: barrier 2.8 ± 0.6 kcal/mol
→ [CH-]=C(F)C/C=C/C(C)=O: barrier 21.6 ± 0.6 kcal/mol
# C=CC(=O)Cc1ccc(C)cc1.[F-]
→ Cc1ccc(C/C([O-])=C\CF)cc1: barrier 9.7 ± 0.9 kcal/mol
→ C=CC([O-])(CF)c1ccc(C)cc1: barrier 89.8 ± 0.9 kcal/mol
→ C=C[C-]=O.Cc1ccc(CF)cc1: barrier 93.8 ± 0.9 kcal/mol
# C=CC(=O)Cc1cccs1.[F-]
→ [O-]/C(=C\CF)Cc1cccs1: barrier 5.9 ± 0.8 kcal/mol
# C=CC(=O)CC.[O-]O
→ C=C/C([O-])=C/C.OO: barrier 3.5 ± 0.3 kcal/mol
→ C=CC([O-])(CC)OO: barrier 4.8 ± 0.3 kcal/mol
→ C=C=C([O-])CC.OO: barrier 7.9 ± 0.3 kcal/mol
→ CCC(=O)/C=C\[O-].O: barrier 26.9 ± 0.3 kcal/mol
# C=C(C)/C=C\C(C)=O.[O-]O
→ C=C(C)/C=C\C(=C)[O-].OO: barrier 2.6 ± 0.4 kcal/mol
→ C=C(C)C=C=C(C)[O-].OO: barrier 4.2 ± 0.4 kcal/mol
→ C=C([CH2-])/C=C\C(C)=O.OO: barrier 10.9 ± 0.4 kcal/mol
# C=CC(=O)CCF.[OH-]
→ C=C=C([O-])CCF.O: barrier 8.2 ± 0.6 kcal/mol
→ [O-]/C(=C\CO)CCF: barrier 16.0 ± 0.6 kcal/mol